Loss of ammonia: 6 computed examples (electronic energies, gas phase; products apart; closed-shell steps only; ±2 kJ/mol)

(barrier, reaction energy; kJ/mol)
- CC1=C(O)CNC1N → Cc1c[nH]cc1O.N: 260, -14
- CC1=C(O)CNC1N → CC1=CNCC1=O.N: 287, -19
- CC(N)(N)CCF → C=C(N)CCF.N: 303, 69
- C=C(CSC)C(C)N → C=CC(=C)CSC.N: 308, 59
- CC(N)(F)C(C)(C)Cl → C=C(F)C(C)(C)Cl.N: 320, 112
- C=COC(C)(C)N → C=COC(=C)C.N: 326, 81